Calculated reactions (electronic energies, gas phase; relative to separate molecules; closed-shell steps only)

Start: CCCC(C)(C)C(=O)CC

| product | barrier (kJ/mol) |
|---|---|
| C/C=C(\O)C(C)(C)CCC | 302 ± 2 |

Start: CC[C@@H]1CN(O)[C@H]1CC

| product | barrier (kJ/mol) |
|---|---|
| C=NO.CC/C=C/CC | 236 ± 9 |
| CCCC(CC)CN=O | 240 ± 9 |
| C=CCC.CC/C=N/O | 255 ± 9 |
| CC[C@@H]1N=C[C@H]1CC.O | 265 ± 3 |

Start: CN1CC2NC2=C=C1Br

| product | barrier (kJ/mol) |
|---|---|
| C=CNC#C/C(Br)=N/C | 65 ± 3 |

Start: C=C(S)C(C)C(O)=C=O

| product | barrier (kJ/mol) |
|---|---|
| C=C1SC(=O)[C@@H](O)[C@H]1C | 135 ± 3 |
| C=C1S[C@@](O)(C=O)[C@H]1C | 146 ± 9 |
| C=C(S)C(C)C(=O)C=O | 185 ± 3 |
| C[C@@H]1C(=O)C(=O)C[C@@H]1S | 236 ± 9 |
| C[C@@H]1C(=O)C(=O)C[C@H]1S | 244 ± 3 |
| C=C(S)C(C)C=O.[C-]#[O+] | 272 ± 3 |

Start: CO[C@@H](C#CC=O)[C@@H](C)N

| product | barrier (kJ/mol) |
|---|---|
| C=O.CC(N)C=C=CC=O | 189 ± 3 |
| COC1=C[C@H](C=O)N[C@@H]1C | 320 ± 9 |

Start: CC(=O)C#CCCOC[SiH3]

| product | barrier (kJ/mol) |
|---|---|
| CC(=O)/C=C1/CCOC[SiH2]1 | 243 ± 3 |
| CC(O)=C=C=CCOC[SiH3] | 255 ± 3 |
| C[SiH2]OCCC#CC(C)=O | 261 ± 3 |
| C.O=C=C=C=CCOC[SiH3] | 385 ± 3 |

Start: Oc1cnc(OC=S)s1

| product | barrier (kJ/mol) |
|---|---|
| O=c1sc(O)cn1C=S | 153 ± 3 |
| O=C1CN=C(OC=S)S1 | 283 ± 3 |
| O=C=C/N=C(\S)OC=S | 333 ± 3 |
| OC=C=NC(=S)OC=S | 383 ± 3 |
| O=C1C=NC(OC=S)S1 | 419 ± 3 |

Start: C#CC(O)[SiH3].COn1nc[nH]o[nH]1

| product | barrier (kJ/mol) |
|---|---|
| C=C(C(O)[SiH3])n1cnn(OC)[nH]o1 | 198 ± 4 |
| C#C.COn1nc[nH]o[nH]1.O=C[SiH3] | 244 ± 4 |